Calculated reaction energies (gas phase, no zero-point energy; relative to separate molecules; from a machine-learned potential, ±0.04 eV)

C=CC1=CC(=O)NC1=O.O=CO

| product | reaction energy (eV) |
|---|---|
| CC(OC=O)C1=CC(=O)NC1=O | -0.61 |
| C=CC1=CC(O)(OC=O)NC1=O | 0.12 |
| O=C(O)C/C=C1\CC(=O)NC1=O | -1.21 |
| C=C=C1C(=O)NC(=O)C1C(O)O | 0.39 |
| O=COCCC1=CC(=O)NC1=O | -0.56 |

C=C(C)C1=CC(=O)NC1=O.O=CO

| product | reaction energy (eV) |
|---|---|
| CC1=C2C(=O)NC(=O)[C@@H]2[C@H](O)OC1 | -0.42 |
| C=C(C)C1(OC=O)CC(=O)NC1=O | -0.37 |
| CC1=C2C(=O)NC(=O)[C@@H]2O[C@@H](O)C1 | -0.34 |
| C=C(C)[C@@H]1C(=O)NC(=O)[C@H]1OC=O | -0.28 |